[3,3] sigmatropic shift, calculated (electronic energies, gas phase; ±0.6 kcal/mol)

(barrier, reaction energy; kcal/mol)
C=COCc1ccc(C(F)(F)F)cc1>>C=C1C=CC(C(F)(F)F)=CC1CC=O  42  +11
N#CC(=C(Br)Br)C(N)C#CN>>NC=C=C(N)N=C=C=C(Br)Br  48  +30
CC(=S)OC1(C)C=CC1>>CC(=O)SC1C=C(C)C1  28  -14
C/C=C\OCc1ccc(C)cc1>>C=C1C=CC(C)=C[C@H]1[C@@H](C)C=O  39  +11
C=COCc1ccc(OC)cc1>>C=C1C=CC(OC)=CC1CC=O  40  +11